Loss of formaldehyde, calculated barrier and reaction energy (gas phase, electronic energies; products apart; closed-shell steps only)

barrier, reaction energy in kcal/mol
C=C(C)C(C)(OC)C(N)=O → C=O.CC(C)=C(C)C(N)=O: 47.2 ± 0.7, 11.7 ± 0.7
C/C(=C/O)C(=O)CO → C/C(C=O)=C/O.C=O: 108.6 ± 0.3, 26.3 ± 0.3
C[C@@](N)(O)[C@](C)(Cl)CO → C=O.C[C@H](Cl)[C@](C)(N)O: 85.7 ± 0.6, 22.7 ± 0.6
CON/C(F)=C\C(=O)S → C=O.N=C(F)CC(=O)S: 36.1 ± 0.7, -24.8 ± 0.6
O=C=C(CO)[SiH2]O → C=O.O=C=C[SiH2]O: 63.5 ± 0.6, 20.3 ± 0.5
CCC(C)(C=O)C1CC1 → C=C(CC)C1CC1.C=O: 78.4 ± 0.5, 29.9 ± 0.4
C=C=NC(C)(Cl)OC → C=C/N=C(/C)Cl.C=O: 44.0 ± 0.6, 3.1 ± 0.6
COCC1=C(C)CB(OC)C1 → C=O.COB1CC(C)=C(C)C1: 74.7 ± 2.1, 23.8 ± 0.8
COCC(C)CCF → C=O.CC(C)CCF: 90.6 ± 2.1, 9.3 ± 0.6
O=C=C(CO)[SiH2]O → C=O.OC#C[SiH2]O: 51.8 ± 0.5, 49.0 ± 0.5
CNC(CN)CCO → C=O.CNC(C)CN: 94.0 ± 0.6, 16.8 ± 0.6
C=C=C(F)OC → C=O.CC#CF: 58.3 ± 0.4, 25.3 ± 0.4
CO[C@@H]1C=C[C@H](C)N1N → C=O.CC1CC=CN1N: 47.1 ± 0.6, 11.1 ± 0.6
N/C=C(/P)C(=O)CCO → C=O.CC(=O)/C(P)=C\N: 94.7 ± 0.7, 18.4 ± 0.6
COC12CCC(C)=C1C2 → C=O.CC1CCC2=C1C2: 63.8 ± 0.4, 23.1 ± 0.4
COC/C=C1\CC=C1F → C=CC1CC=C1F.C=O: 50.6 ± 0.6, 10.4 ± 0.6